Easiest reactions found, calculated (electronic energies, gas phase; products apart; from a machine-learned potential, ±0.6 kcal/mol)

C=CC(C)(C=S)CO
  C=C/C(C)=C/S.C=O   activation energy 35.4 kcal/mol, reaction energy 15.2 kcal/mol  (loss of formaldehyde)
  C/C=C(\C)C=S.C=O   activation energy 41.1 kcal/mol, reaction energy 11.7 kcal/mol  (loss of formaldehyde)
  C/C=C(/C)C=S.C=O   activation energy 42.1 kcal/mol, reaction energy 13.2 kcal/mol  (loss of formaldehyde)
  C=C[C@@]1(C)CO[C@@H]1S   activation energy 43.9 kcal/mol, reaction energy 8.8 kcal/mol
  C#C.C/C(=C\S)CO   activation energy 62.6 kcal/mol, reaction energy 39.0 kcal/mol  (loss of acetylene)
  C[C@@H]1OC[C@@]1(C)C=S   activation energy 71.7 kcal/mol, reaction energy 6.3 kcal/mol
  CC1(C=S)CCOC1   activation energy 77.0 kcal/mol, reaction energy -8.1 kcal/mol